Computed reactant, transition state and product (electronic energies, gas phase; machine-learned potential, ±2 kJ/mol)

C#CCCCC(C)N → C#CCCCC=C.N (loss of ammonia)

21
reactant, positions in Å
C -1.376 1.952 2.553
C -1.579 1.471 1.467
C -1.805 0.846 0.165
C -1.310 -0.605 0.117
C 0.177 -0.759 0.414
C 1.123 0.001 -0.519
C 0.993 -0.457 -1.962
N 2.527 -0.123 -0.122
H -1.204 2.387 3.506
H -2.871 0.875 -0.062
H -1.307 1.439 -0.604
H -1.879 -1.189 0.844
H -1.546 -1.013 -0.866
H 0.440 -1.821 0.373
H 0.368 -0.427 1.439
H 0.887 1.067 -0.468
H -0.013 -0.300 -2.348
H 1.695 0.085 -2.592
H 1.218 -1.523 -2.039
H 2.800 -1.100 -0.155
H 2.642 0.170 0.839

21
transition state, 298 kJ/mol above the reactant
C -1.392 1.632 2.638
C -1.647 1.143 1.565
C -1.935 0.530 0.269
C -1.295 -0.852 0.103
C 0.214 -0.854 0.312
C 0.921 0.148 -0.588
C 0.897 -0.102 -2.061
N 2.469 0.024 -0.328
H -1.186 2.072 3.582
H -3.016 0.445 0.151
H -1.586 1.191 -0.526
H -1.753 -1.547 0.808
H -1.517 -1.201 -0.904
H 0.595 -1.854 0.083
H 0.435 -0.646 1.362
H 0.682 1.170 -0.292
H 0.587 0.751 -2.661
H 2.501 -0.164 -1.456
H 0.359 -1.003 -2.350
H 2.730 -0.770 0.254
H 2.919 0.869 0.017

21
product, 61 kJ/mol relative to the reactant
C -1.006 1.485 2.668
C -1.600 1.103 1.691
C -2.267 0.607 0.489
C -1.726 -0.753 0.036
C -0.215 -0.774 -0.201
C 0.235 0.218 -1.229
C 0.779 -0.112 -2.401
N 3.186 -0.035 0.630
H -0.479 1.824 3.525
H -3.338 0.526 0.681
H -2.149 1.341 -0.309
H -1.972 -1.500 0.793
H -2.244 -1.036 -0.883
H 0.078 -1.775 -0.518
H 0.296 -0.564 0.742
H 0.112 1.267 -0.983
H 1.088 0.640 -3.113
H 2.714 -0.042 -0.266
H 0.928 -1.148 -2.675
H 3.627 -0.938 0.740
H 3.932 0.645 0.565

Changing bonds at start, saddle and product (Å; atoms numbered as listed): C6–N8 1.46, 1.57, 3.50; C7–H18 1.09, 1.72, 2.88; N8–H18 2.61, 1.14, 1.01